Lowest calculated barriers found (gas phase, no zero-point energy; reactants and products apart; closed-shell steps only)

C#CC1=CN1.O=C(O)C#CO

| product | barrier (kcal/mol) | reaction energy (kcal/mol) |
|---|---|---|
| NC=C=C=CC(=C=O)C(=O)O | -12.2 ± 0.8 | -112.4 ± 0.8 |
| [O-]C(O)=C=C(O)C=C=C1C=[NH+]1 | 20.4 ± 0.8 | -5.2 ± 2.1 |

C=C1ONC1=O.CN(Br)CN

| product | barrier (kcal/mol) | reaction energy (kcal/mol) |
|---|---|---|
| C=C(ON)C(=O)NCN(C)Br | 29.7 ± 0.8 | -32.9 ± 0.8 |
| C=C1ONC1(O)NCN(C)Br | 36.8 ± 0.8 | -7.0 ± 0.8 |
| CN(Br)CNCC1ONC1=O | 42.6 ± 0.8 | -13.8 ± 0.8 |
| CN(Br)CNC1(C)ONC1=O | 59.4 ± 0.8 | -25.3 ± 0.8 |
| C=CONC(=O)NCN(C)Br | 60.3 ± 0.8 | -30.4 ± 0.8 |

C=NC(=C=S)C1=COC1

| product | barrier (kcal/mol) | reaction energy (kcal/mol) |
|---|---|---|
| S=C1CN=C1C1=COC1 | 25.4 ± 0.7 | -7.8 ± 0.6 |
| C=NC(=C=S)C(=C)C=O | 27.2 ± 0.6 | -29.6 ± 0.6 |
| C=N/C(=C\[S-])C1=C[O+]=C1 | 62.8 ± 2.1 | 34.0 ± 2.4 |
| C#CC(=C=S)N=C.C=O | 79.8 ± 0.6 | 19.4 ± 0.6 |

C/C=C1/CC(C)OCO1

| product | barrier (kcal/mol) | reaction energy (kcal/mol) |
|---|---|---|
| C=CC/C(=C/C)OCO | 70.8 ± 0.4 | 17.4 ± 0.4 |
| C[C@H]1CC(=O)[C@@H](C)CO1 | 72.4 ± 2.0 | -15.2 ± 0.4 |
| CCC1=[O+][CH-]OC(C)C1 | 77.3 ± 0.4 | 48.4 ± 0.4 |
| C/C=C(/C=C/C)OCO | 79.9 ± 0.4 | 13.3 ± 0.4 |
| CC=C=CC(C)OCO | 86.1 ± 0.4 | 28.1 ± 0.4 |
| C/C=C(/CCC)OC=O | 94.5 ± 0.4 | -8.5 ± 0.4 |
| C/C=C(/CC(C)=O)OC | 105.3 ± 2.0 | 4.9 ± 0.4 |
| CC1=CCC(C)OCO1 | 115.6 ± 0.4 | 0.4 ± 0.4 |

FC/C=C/[C@H]1C[C@@H]1[C@H]1CO1

| product | barrier (kcal/mol) | reaction energy (kcal/mol) |
|---|---|---|
| O=CC[C@H]1C[C@@H]1/C=C/CF | 59.0 ± 2.1 | -21.3 ± 0.7 |
| FC/C=C/C/C=C/C1CO1 | 61.4 ± 2.1 | -4.7 ± 0.7 |
| OC/C=C1\CC1/C=C/CF | 71.9 ± 0.7 | 0.7 ± 0.7 |

C/C=C(/NN)OCO

| product | barrier (kcal/mol) | reaction energy (kcal/mol) |
|---|---|---|
| C=O.CCC(=O)NN | 24.3 ± 0.6 | -14.0 ± 0.6 |
| CC/C(=N/N)OCO | 50.4 ± 0.6 | -16.0 ± 0.6 |
| C=CC(=O)NN.CO | 53.9 ± 2.1 | -6.5 ± 0.6 |
| C/C=C(/[N-]N)[OH+]CO | 60.4 ± 0.6 | 59.7 ± 0.6 |

C=C[C@H]1C[C@@H]1[C@@H]1CO1

| product | barrier (kcal/mol) | reaction energy (kcal/mol) |
|---|---|---|
| C=C[C@H]1C[C@@H]1CC=O | 56.5 ± 2.0 | -20.6 ± 0.3 |
| C/C=C\C=C\C1CO1 | 59.6 ± 2.0 | -10.6 ± 0.3 |
| C/C=C\C/C=C1/CO1 | 61.3 ± 2.0 | 1.8 ± 0.3 |
| C=C[C@H]1C[C@@H]1C(C)=O | 62.4 ± 2.0 | -31.3 ± 0.3 |
| C=C(/C=C\C)C1CO1 | 63.9 ± 0.3 | -8.2 ± 0.3 |
| C/C=C/C/C=C1/CO1 | 68.1 ± 0.4 | 0.6 ± 0.3 |
| C=CC1C/C1=C/CO | 70.4 ± 0.3 | 0.1 ± 0.3 |

C[C@H]1C[C@@]1(C=O)SS

| product | barrier (kcal/mol) | reaction energy (kcal/mol) |
|---|---|---|
| CC1CC12C(O)S2=S | 24.5 ± 0.6 | 24.1 ± 0.6 |
| CC1CC(SS)=CO1 | 44.9 ± 0.6 | -7.2 ± 0.6 |
| CCCC(=C=O)SS | 51.8 ± 0.6 | -4.2 ± 0.6 |
| CC(S)CC(=S)C=O | 54.4 ± 2.1 | -1.0 ± 0.6 |
| CC(CS)C(=S)C=O | 57.0 ± 2.1 | -0.8 ± 0.6 |
| C=CCC(C=O)SS | 72.9 ± 0.7 | -0.5 ± 0.6 |